Isomers, calculated energies in kJ/mol (gas phase, no zero-point energy; best shapes found; ±1.8 kJ/mol)

| isomer | energy |
|---|---|
| C#CC[CH-]C#N | 0 |
| [CH-]=C=CCC#N | 1 |
| N#CC1C=[C-]C1 | 53 |
| [CH-]=C1CC1C#N | 88 |